Isomers, calculated energies in kJ/mol (gas phase, electronic energies; best shapes found; ±2 kJ/mol)

| isomer | energy |
|---|---|
| C=CC/C(C)=C(/N)CC | 0 |
| C/C=C(/N)[C@@]1(C)C[C@H]1C | 15 |
| CC[C@@]1(N)C[C@H]2C[C@]21C | 51 |

| isomer | energy |
|---|---|
| C=C(C(C)=N)C(=O)F | 0 |
| C=C(C)C(=N)C(=O)F | 17 |
| CC1=NC(C(=O)F)C1 | 39 |
| CC1=[NH+]/C(=C(/[O-])F)C1 | 159 |
| C[C@@]12C[C@]1(C(=O)F)N2 | 161 |

| isomer | energy |
|---|---|
| C=C1CC(C)OC(Cl)=N1 | 0 |
| C=C1N=C(Cl)CC(C)O1 | 11 |
| C=C=NC(=O)CC(C)Cl | 51 |
| C=C=N[C@@]1(Cl)C[C@@H](C)O1 | 149 |
| C#C/N=C(\Cl)OC(C)C | 152 |
| C#C/N=C(\Cl)CC(C)O | 158 |

| isomer | energy |
|---|---|
| C=C1CCC(C)(O)C1 | 0 |
| C=C1CCCC1(C)O | 2 |
| C=C1CCC1(C)CO | 96 |
| C[C@@]12CC[C@H]1COC2 | 169 |